Lowest calculated barriers found (gas phase, electronic energies; relative to separate molecules; products apart, ions in contact; closed-shell steps only; from a machine-learned potential)

CSN1[S+]2OC12[O-].N=C1CCN1S
→ CSN(S[O-])C(=O)[N+]1(S)CCC1=N: barrier 123 ± 4 kJ/mol; ΔE +100 ± 4 kJ/mol
→ C/[S+]=N\SOC=O.N=C1CCN1[S-]: barrier 214 ± 9 kJ/mol; ΔE +56 ± 9 kJ/mol
C=C(N)[SiH3].C=CCPC
→ CPCC(C)CC(=N)[SiH3]: barrier 132 ± 3 kJ/mol; ΔE -95 ± 3 kJ/mol
→ CP/C=C\CC(C)(N)[SiH3]: barrier 139 ± 3 kJ/mol; ΔE -75 ± 3 kJ/mol
→ CPCCCCC(=N)[SiH3]: barrier 163 ± 3 kJ/mol; ΔE -92 ± 3 kJ/mol
→ CPCC([SiH3])CC[C]N: barrier 212 ± 3 kJ/mol; ΔE +51 ± 3 kJ/mol
CO[C@H](C)/C=C1\COC[C@H]1N
→ C/C=C/[C@@H]1COC[C@H]1N.C=O: barrier 202 ± 3 kJ/mol; ΔE +43 ± 3 kJ/mol
→ COC(C)/C=C\COCC=N: barrier 428 ± 3 kJ/mol; ΔE +64 ± 3 kJ/mol
C=NCC(C)(F)C(C)=O
→ C=C(F)C(C)=O.C=NC: barrier 250 ± 3 kJ/mol; ΔE +121 ± 3 kJ/mol
→ C=N/C=C(\C)C(C)=O.F: barrier 256 ± 3 kJ/mol; ΔE +41 ± 3 kJ/mol
→ C=NCC(=C)C(C)=O.F: barrier 260 ± 3 kJ/mol; ΔE +64 ± 3 kJ/mol
→ C[C@]1(F)C=NC[C@]1(C)O: barrier 275 ± 3 kJ/mol; ΔE -29 ± 3 kJ/mol
→ C=C1ON(C)CC1(C)F: barrier 288 ± 9 kJ/mol; ΔE +159 ± 3 kJ/mol
→ C[C@H]1OC=NC[C@]1(C)F: barrier 297 ± 3 kJ/mol; ΔE -45 ± 3 kJ/mol
→ C[C@H]1OCN=C[C@@]1(C)F: barrier 367 ± 9 kJ/mol; ΔE -4 ± 3 kJ/mol